Easiest reactions found, calculated (gas phase, electronic energies; relative to separate molecules; products apart, ions in contact; closed-shell steps only)

{"reactant": "C[SiH2]C/C=C(\\N)F", "reactions_kcal_mol": [{"product": "C[SiH2]CC=C=N.F", "barrier": 59.1, "reaction_energy": 20.7, "error": 0.5, "type": "loss of hydrogen fluoride"}]}


{"reactant": "NCN1C=CCOC1", "reactions_kcal_mol": [{"product": "C=C/C=N/CN.C=O", "barrier": 43.2, "reaction_energy": 24.3, "error": 0.6, "type": "retro-[4+2] cycloaddition"}, {"product": "C1=NCOCC1.C=N", "barrier": 50.6, "reaction_energy": 18.6, "error": 0.6}, {"product": "C1=CNCOC1.C=N", "barrier": 63.4, "reaction_energy": 21.6, "error": 0.6}]}


{"reactant": "COC1(Br)C=C(S)NC1", "reactions_kcal_mol": [{"product": "COC1(Br)CNC(=S)C1", "barrier": 50.9, "reaction_energy": -17.5, "error": 0.7, "type": "[1,3] hydrogen shift"}]}


{"reactant": "C=C(SC)C(=S)ON(C)C", "reactions_kcal_mol": [{"product": "C=C(SC)C(=O)S.C=NC", "barrier": 28.9, "reaction_energy": -23.4, "error": 0.7}, {"product": "C=C(SC)C(=O)SN(C)C", "barrier": 36.5, "reaction_energy": -35.6, "error": 2.2, "type": "[1,3] shift of a group"}, {"product": "C=C=C(S)ON(C)C.C=S", "barrier": 58.9, "reaction_energy": 54.5, "error": 0.7}]}


{"reactant": "C/N=C/C(N)(Br)CNC", "reactions_kcal_mol": [{"product": "C/N=C/C(=[NH2+])CNC.[Br-]", "barrier": 18.9, "reaction_energy": 5.4, "error": 0.6, "type": "dissociation"}, {"product": "Br.CN=C=C(N)CNC", "barrier": 38.4, "reaction_energy": 36.7, "error": 0.7, "type": "loss of hydrogen bromide"}, {"product": "C/N=C/C(=N)Br.CNC", "barrier": 105.9, "reaction_energy": 25.2, "error": 0.6, "type": "loss of dimethylamine"}]}


{"reactant": "C=NOC1CSN=N1", "reactions_kcal_mol": [{"product": "O=NCN1N=CCS1", "barrier": 48.9, "reaction_energy": 17.8, "error": 0.6, "type": "[3,3] sigmatropic shift"}, {"product": "CN=O.c1csnn1", "barrier": 53.2, "reaction_energy": 9.0, "error": 0.6}, {"product": "C#N.OC1CSN=N1", "barrier": 55.9, "reaction_energy": -26.4, "error": 0.6, "type": "loss of hydrogen cyanide"}]}


{"reactant": "CC(=S)CN.FC1=CN=CC1", "reactions_kcal_mol": [{"product": "C[C@]1(CN)S[C@H]2C[C@]1(F)C=N2", "barrier": 10.1, "reaction_energy": -33.2, "error": 0.8, "type": "[4+2] cycloaddition"}, {"product": "C/C(=C\\N)SC1CC(F)=CN1", "barrier": 19.0, "reaction_energy": -19.6, "error": 0.8, "type": "addition"}, {"product": "C=C(CN)SC1CC(F)=CN1", "barrier": 20.4, "reaction_energy": -11.5, "error": 0.8, "type": "addition"}, {"product": "C=C([S-])CN.FC1C=[N+]=CC1", "barrier": 42.2, "reaction_energy": 33.7, "error": 2.2, "type": "hydrogen transfer between molecules"}]}


{"reactant": "N=C=CCCO.NCCSCF", "reactions_kcal_mol": [{"product": "NCCSC(F)/C(N)=C/CCO", "barrier": 77.5, "reaction_energy": -33.9, "error": 0.8, "type": "addition"}]}


{"reactant": "C/C=C(\\O)C1C=C1", "reactions_kcal_mol": [{"product": "C[C@H]1C(=O)[C@H]2C[C@@H]12", "barrier": 46.5, "reaction_energy": -32.0, "error": 0.3}, {"product": "C[C@H]1[C@@H]2[C@H]3[C@@H]2[C@]31O", "barrier": 50.5, "reaction_energy": 14.0, "error": 0.4}]}


{"reactant": "CC#C[SiH2]C.S=C1C2NSN12", "reactions_kcal_mol": [{"product": "C=C=C([SiH2]C)S[C@H]1[C@@H]2NSN21", "barrier": 24.9, "reaction_energy": -22.4, "error": 0.8, "type": "addition"}]}


{"reactant": "CSCCC=N.FC1NOCO1", "reactions_kcal_mol": [{"product": "CCSC.N=CN1OCOC1F", "barrier": 98.6, "reaction_energy": -1.0, "error": 0.9}]}


{"reactant": "CCCC(C)CC=C(C)C", "reactions_kcal_mol": [{"product": "C=CC(C)C.C=CCCC", "barrier": 65.3, "reaction_energy": 27.3, "error": 0.4}, {"product": "C=C(C)CC=C(C)C.CC", "barrier": 95.6, "reaction_energy": 20.7, "error": 2.0, "type": "loss of ethane"}]}